Calculated relative energies of isomers, kJ/mol (gas phase, electronic energies; best shapes found; machine-learned potential)

C=C=NC#CC#N  0
C#CN=C=CC#N  14 ± 2
[C-]#[N+]C#CN=C=C  124 ± 2
N#CC1=[C-][N+]#CC1  167 ± 2

---

CCC1OCCOP1O  0
CCC(O)P1OCCO1  20 ± 3
CCC1(O)OCCOP1  88 ± 3
CC/C(O)=P/OCCO  110 ± 3
CCC(=O)POCCO  111 ± 3

---

CC(=O)OC1=C(C)C1=O  0
CC(=O)C#COC(C)=O  11 ± 2
CC(=O)O/C=C1/CC1=O  45 ± 2
C=C(O)C#COC(C)=O  55 ± 2
C=C(O)OC#CC(C)=O  115 ± 2

---

CC(C)CC1COC=C1Cl  0
CC(C)CC1CO/C1=C/Cl  65 ± 3
CC(C)CC(C#CCl)CO  115 ± 3

---

NC1=CC(=O)CCC1  0
N=C1C=C(O)CCC1  41 ± 2
NC1=C=C(O)CCC1  198 ± 2

---

COCC(C)C(=O)O  0
C[C@H]1COCO[C@H]1O  42 ± 1
CCCOCOC=O  43 ± 1
CC(C=O)COCO  80 ± 1
C=C(C)C(O)OCO  85 ± 1
C/C(=C/O)COCO  113 ± 1

---

COC(=O)/C=C\C(C)[SiH3]  0
C/C=C(\[SiH3])CC(=O)OC  1 ± 3
CC/C([SiH3])=C\C(=O)OC  2 ± 3
C=CC([SiH3])CC(=O)OC  14 ± 3
COC(=O)[C@H]1[C@@H](C)[C@H]1[SiH3]  17 ± 3
COC1=C[C@H]([SiH3])[C@H](C)O1  75 ± 3
COC1=[O+][C-](C)C([SiH3])C1  268 ± 9

---

NC(Br)(N=S)NCO  0
NC1(Br)NCON1S  62 ± 9
C=NC(N)(Br)N(O)S  119 ± 9

---

CC=C=C(C)CC#N  0
C=C=NC(C)C#CC  127 ± 2
C#CN1/C(=C/C)C1C  228 ± 2

---

O=C=NC1=NCC=CO1  0
O=C=N/C=N/C=C\C=O  33 ± 3
O=C/N=c1\nccco1  46 ± 3
OC1=NC12N=CC=CO2  187 ± 3